Isomers, calculated energies in kcal/mol (electronic energies, gas phase; best shapes found)

isomer,energy
C=C1CCOC1O,0.0
C#CC(O)OCC,32.9 ± 0.3
C=C1OC1OCC,36.0 ± 0.3

---

isomer,energy
CC1NC1=O,0.0
C/C=C1\NO1,44.6 ± 0.3
C[C@@H]1[C@H]2ON12,55.7 ± 0.4

---

isomer,energy
N=C=NC(Cl)C(=N)CCO,0.0
NN=C=N/C(=C\Cl)CCO,33.8 ± 0.7
OCC/C(=C/Cl)NC1=NN1,47.7 ± 0.7

---

isomer,energy
C=C/C=C(\O)C(N)=O,0.0
NC(=O)C(=O)C1CC1,1.1 ± 0.6
NC(=O)CCC=C=O,1.2 ± 0.6
N=C(O)C(=O)C1CC1,14.9 ± 0.6
N=C1OC1(O)C1CC1,47.6 ± 0.6
O=C1NC1(O)C1CC1,47.7 ± 0.6

---

isomer,energy
C=C1[SiH2]CPC1=O,0.0
C1[SiH2]C2COC2=P1,21.8 ± 0.5
C1[SiH2]C2=C(OC2)P1,26.4 ± 0.5
OCC1=C=PC[SiH2]1,46.9 ± 0.5

---

isomer,energy
C=C1NCCC(O)C1=O,0.0
C=C1NCCCOC1=O,3.7 ± 0.7
C=C1NCC=CC1(O)O,10.7 ± 0.6
C[C@]12NCC[C@H](O1)C2=O,13.8 ± 0.7
C=C1NCC[C@@H]2O[C@]12O,19.5 ± 0.6
CC1=C(O)OC=CCN1,25.2 ± 0.7
C=C[C@@H]1O[C@]1(O)C(C)=N,28.6 ± 0.6

---

isomer,energy
CC(C)(C=O)C(N)=O,0.0
C[C@@]1(C(N)=O)C[C@@H]1O,17.0 ± 0.6
C[C@@]1(C(=N)O)C[C@@H]1O,29.6 ± 0.6

---

isomer,energy
C/C=C/C(CF)C(C)C,0.0
CC[C@@H]1C[C@H](C)[C@H]1CF,2.4 ± 0.6
CC[C@@H]1[C@@H](F)[C@H]1C(C)C,7.1 ± 0.6

---

isomer,energy
CCC(C)C(=O)F,0.0
CCCCC(=O)F,0.6 ± 0.5
C[C@@H]1CC[C@@]1(O)F,21.2 ± 0.5
CC(O)C1(F)CC1,35.6 ± 0.5

---

isomer,energy
C/C(F)=N/CC=O,0.0
CC(=O)C1CN1F,57.9 ± 0.5
CC1(O)C=CN1F,65.0 ± 0.5
C[C@@]12O[C@@H]1CN2F,78.2 ± 0.5